Partners for N#CCCO: lowest computed barriers found (electronic energies, gas phase; reactants and products apart; closed-shell steps only; from a machine-learned potential)

barrier and reaction energy in kJ/mol
methylenetrimethylphosphorane → CP(C)(C)(C)OCCC#N   -30 ± 3   -98 ± 3
methylborane → CBN=CCCO   27 ± 2   -151 ± 2
nitric acid → N=C(CCO)O[N+](=O)[O-]   84 ± 3   -7 ± 3
phosphaethene → CPN=C=CCO   115 ± 2   -31 ± 2
1,3-butadiene → OCCC1=NCC=CC1   116 ± 3   -104 ± 3
hydrogen chloride → N=C(Cl)CCO   124 ± 2   -26 ± 2
1-methoxybutadiene → COC1C=CCC(CCO)=N1   128 ± 3   -107 ± 3
phenol → N=C(CCO)C1C=CC=CC1=O   136 ± 4   49 ± 4
N,N-dimethylvinylamine → CC(N=C=CCO)N(C)C   142 ± 3   34 ± 3
imidazole → OCCC1=N[C@@H]2C=N[C@H]1N2   157 ± 3   94 ± 3
pyrrole → OCCC1=N[C@@H]2C=C[C@H]1N2   169 ± 3   102 ± 3
hydroxylamine → N=C=CCO.[NH3+][O-]   170 ± 2   215 ± 2
methyl vinyl ether → COC(C)N=C=CCO   186 ± 3   22 ± 3
ammonia → N=C(N)CCO   222 ± 2   -48 ± 2
phosphine → N=C(P)CCO   223 ± 2   -28 ± 2